Easiest reactions found, calculated (gas phase, no zero-point energy; products apart; closed-shell steps only)

C=C=C(F)/C(O)=C/C
* C=C1C(F)=C(O)C1C, ΔE -32 ± 2 kJ/mol, activation energy 134 ± 2 kJ/mol  (ring closure (ring of 4))
* C#C/C(F)=C(/O)CC, ΔE -7 ± 2 kJ/mol, activation energy 211 ± 2 kJ/mol  ([1,5] hydrogen shift)
* C=C=C(F)C(=O)CC, ΔE -34 ± 2 kJ/mol, activation energy 271 ± 2 kJ/mol  ([1,3] hydrogen shift)
* C=C/C(O)=C(/F)C=C, ΔE -76 ± 2 kJ/mol, activation energy 285 ± 3 kJ/mol  ([1,5] hydrogen shift)

* * *

NC1(N)CC=CC1
* C=CCCC(=N)N, ΔE 15 ± 2 kJ/mol, activation energy 227 ± 2 kJ/mol
* N.N=C1CC=CC1, ΔE 47 ± 2 kJ/mol, activation energy 242 ± 2 kJ/mol  (loss of ammonia)
* N.NC1=CC=CC1, ΔE 46 ± 2 kJ/mol, activation energy 271 ± 2 kJ/mol  (loss of ammonia)
* NC1(N)C=CC=C1.[H][H], ΔE 152 ± 2 kJ/mol, activation energy 294 ± 2 kJ/mol  (loss of hydrogen)
* N[C@@]12CC[C@@H](C1)N2, ΔE 57 ± 2 kJ/mol, activation energy 327 ± 9 kJ/mol

* * *

C=COC1(NC)CCS1
* C=CO/C(CCS)=N\C, ΔE -13 ± 3 kJ/mol, activation energy 92 ± 3 kJ/mol
* C/N=C1/CCS1.CC=O, ΔE -11 ± 3 kJ/mol, activation energy 111 ± 3 kJ/mol  (loss of acetaldehyde)
* C=COC(=C)NC.C=S, ΔE 127 ± 3 kJ/mol, activation energy 152 ± 3 kJ/mol  (retro-[2+2] cycloaddition)
* CC=O.CNC1=CCS1, ΔE 37 ± 3 kJ/mol, activation energy 155 ± 3 kJ/mol  (loss of acetaldehyde)
* C=C.C=COC(=S)NC, ΔE 21 ± 3 kJ/mol, activation energy 241 ± 3 kJ/mol  (retro-[2+2] cycloaddition)

* * *

[BH3-]OC(=[OH+])Cc1ccccc1
* [BH3-][OH+]/C(O)=C/c1ccccc1, ΔE 130 ± 3 kJ/mol, activation energy 316 ± 3 kJ/mol  ([1,3] hydrogen shift)

* * *

CC#CC/N=C(/N)[O-]
* CC#CC/N=C(/[NH-])O, ΔE 74 ± 2 kJ/mol, activation energy 173 ± 2 kJ/mol  ([1,3] hydrogen shift)

* * *

C/C=C/N(C)C(C)(F)[SiH3]
* C=C(F)[SiH3].CC/C=N\C, ΔE 83 ± 3 kJ/mol, activation energy 246 ± 3 kJ/mol

* * *

CC1=NCC1(C)S
* C=N/C(C)=C(\C)S, ΔE 1 ± 2 kJ/mol, activation energy 151 ± 2 kJ/mol  (ring opening)
* C=N/C(C)=C(/C)S, ΔE -8 ± 2 kJ/mol, activation energy 166 ± 2 kJ/mol  (ring opening)
* C=C(C)S.CC#N, ΔE -9 ± 2 kJ/mol, activation energy 255 ± 9 kJ/mol  (retro-[2+2] cycloaddition)
* C/C=N/CC(C)=S, ΔE -14 ± 2 kJ/mol, activation energy 255 ± 9 kJ/mol
* C/N=C(/C)C(C)=S, ΔE -8 ± 2 kJ/mol, activation energy 270 ± 2 kJ/mol
* C=C=NCC(C)S, ΔE 32 ± 2 kJ/mol, activation energy 405 ± 2 kJ/mol

* * *

C=C(C=N)/C(F)=C/C
* CC1CC(C=N)=C1F, ΔE 33 ± 2 kJ/mol, activation energy 184 ± 2 kJ/mol  (ring closure (ring of 4))
* C=C[C@@]1(F)C(=C)[C@@H]1N, ΔE 137 ± 2 kJ/mol, activation energy 301 ± 2 kJ/mol
* C=C/C(F)=C(\C)C=N, ΔE -1 ± 2 kJ/mol, activation energy 324 ± 2 kJ/mol  ([1,5] hydrogen shift)
* C=C1C=NC1(F)CC, ΔE 46 ± 2 kJ/mol, activation energy 392 ± 2 kJ/mol
* C=C1C=N[C@@H](C)[C@@H]1F, ΔE -47 ± 2 kJ/mol, activation energy 407 ± 2 kJ/mol